Computed reactions, easiest found (electronic energies, gas phase; reactants and products apart; closed-shell steps only)

reactant: CO[C@]1(N(C)C)C[C@@H]1C
product: COC(=C(C)C)N(C)C
barrier: 70.0 ± 0.6 kcal/mol
reaction energy: -8.0 ± 0.6 kcal/mol

reactant: C=C1CC(=C)C1.ClCC1=NC1
product: C=C1C=C(CC2(CCl)CN2)C1
barrier: 22.3 ± 0.8 kcal/mol
reaction energy: -36.9 ± 0.8 kcal/mol

reactant: C=C1CC(=C)C1.ClCC1=NC1
product: C=C1CC(C)(N2C/C2=C\Cl)C1
barrier: 34.3 ± 0.8 kcal/mol
reaction energy: -23.3 ± 0.8 kcal/mol

reactant: C=C1CC(=C)C1.ClCC1=NC1
product: C=C1CC(CN2C=C2CCl)C1
barrier: 41.5 ± 0.8 kcal/mol
reaction energy: 10.9 ± 0.8 kcal/mol

reactant: CCCC(=C=C=O)NC[SiH2]C
product: CCC/C(C=C=O)=N\C[SiH2]C
barrier: 41.4 ± 0.8 kcal/mol
reaction energy: -5.7 ± 0.8 kcal/mol

reactant: CCCC(=C=C=O)NC[SiH2]C
product: C=C.C=C(C=C=O)NC[SiH2]C
barrier: 62.8 ± 0.8 kcal/mol
reaction energy: 29.0 ± 0.8 kcal/mol

reactant: CCCC(=C=C=O)NC[SiH2]C
product: CCCC#CC=O.C[SiH2]C=N
barrier: 63.8 ± 0.8 kcal/mol
reaction energy: 37.1 ± 0.8 kcal/mol

reactant: CCCC(=C=C=O)NC[SiH2]C
product: C=CC.C[SiH2]CNC#CC=O
barrier: 74.3 ± 0.8 kcal/mol
reaction energy: 44.8 ± 0.8 kcal/mol

reactant: CCCC(=C=C=O)NC[SiH2]C
product: CCC.C[SiH2]CN=C=C=C=O
barrier: 90.1 ± 0.8 kcal/mol
reaction energy: 20.8 ± 0.8 kcal/mol

reactant: CC1=[O+][CH-]CO1.CN1N[SiH]1C
product: CN1[C@H]2CO[C@@](C)(N[Si@@H]1C)O2
barrier: 20.5 ± 2.2 kcal/mol
reaction energy: -138.6 ± 0.8 kcal/mol

reactant: CC1=[O+][CH-]CO1.CN1N[SiH]1C
product: CN([SiH](C)N)C1(C)OC=CO1
barrier: 21.8 ± 2.2 kcal/mol
reaction energy: -124.9 ± 0.8 kcal/mol